Easiest reactions found, calculated (gas phase, electronic energies; products apart; from a machine-learned potential, ±3 kJ/mol)

{
  "reactant": "C[C@H](S)[C@@H](S)C=C=C=O",
  "reactions_kj_mol": [
    {
      "product": "C[C@@H]1SC(=O)C=C[C@@H]1S",
      "barrier": 150,
      "reaction_energy": -189
    },
    {
      "product": "C#CC=O.CC(S)C=S",
      "barrier": 204,
      "reaction_energy": 112
    },
    {
      "product": "C[C@H](S)[C@@H]1C=CC(=O)S1",
      "barrier": 260,
      "reaction_energy": -205
    },
    {
      "product": "CCS.O=C=C=CC=S",
      "barrier": 327,
      "reaction_energy": 89
    },
    {
      "product": "CC=S.O=C=C=CCS",
      "barrier": 388,
      "reaction_energy": 95
    }
  ]
}

{
  "reactant": "C=N/C(=C\\O)C(O)C(=C)C",
  "reactions_kj_mol": [
    {
      "product": "C=C(C)C(O)/C(C=O)=N/C",
      "barrier": 150,
      "reaction_energy": -12,
      "type": "[1,5] hydrogen shift"
    },
    {
      "product": "C=C(C)C(O)C1=NCOC1",
      "barrier": 272,
      "reaction_energy": -50
    },
    {
      "product": "C=N/C(C=O)=C/C(=C)C.O",
      "barrier": 311,
      "reaction_energy": 32,
      "type": "loss of water"
    }
  ]
}